Computed reactions, easiest found (gas phase, no zero-point energy; reactants and products apart)

product, barrier, reaction energy (kcal/mol)

From CSN=C=S
C=S.N#CS	41 ± 1	24 ± 1
CSSC#N	52 ± 2	-7 ± 1
C=S.N=C=S	67 ± 1	16 ± 1
C=[SH]#[N+][C-]=S	69 ± 1	42 ± 1


From N=C(NCCO)SS
N/C(=N/CCO)SS	51 ± 1	1 ± 1
N#CNCCO.SS	57 ± 1	22 ± 1
N=C=NCCO.SS	61 ± 1	26 ± 1
C=CNC(=N)SS.O	73 ± 1	10 ± 1
C=O.CNC(=N)SS	95 ± 1	21 ± 1


From CC1=CC(C)S1.N=C=CN=O
C=C1CC(C)S1.N#C/C=N\O	9 ± 1	-33 ± 1
CC1=CC(C)(C(=N)/C=N\O)S1	39 ± 1	-46 ± 1


From C#COC(=S)C(=C)C(=C)S
C=C(S)C(=C=S)CC=C=O	27 ± 1	-33 ± 1
C#COC(=S)C1=C(S)CC1	35 ± 1	-5 ± 1
C=C=[O+]C(=S)C(=C)C(=C)[S-]	41 ± 2	32 ± 2
C#COC(=S)/C(C)=C1\CS1	48 ± 1	-3 ± 1
C#COC(=[SH+])C(=C)C(=C)[S-]	54 ± 2	44 ± 2
C#COC(S)=C=C.C=C=S	64 ± 1	52 ± 1